Easiest reactions found, calculated (electronic energies, gas phase; reactants and products apart)

Start: C=C1C2=C1C2=O.CCC(N)(F)P1OS1
→ N[C@](F)(CCCC1=C2C(=O)[C@@H]12)P1OS1: energy change -135 ± 4 kJ/mol, barrier 176 ± 10 kJ/mol
→ CCC(F)([NH2+]CC1=C2C([O-])=C12)P1OS1: energy change 212 ± 5 kJ/mol, barrier 251 ± 5 kJ/mol


Start: C/C=C(\F)C(=S)C(C)=O
→ C=C([O-])C(=[SH+])/C(F)=C/C: energy change 173 ± 9 kJ/mol, barrier 212 ± 9 kJ/mol
→ C=C/C(F)=C(\S)C(C)=O: energy change -3 ± 3 kJ/mol, barrier 234 ± 3 kJ/mol
→ C=C/C(F)=C(/S)C(C)=O: energy change 3 ± 3 kJ/mol, barrier 247 ± 3 kJ/mol
→ C=C/C(F)=C(\[S-])C(C)=[OH+]: energy change 113 ± 9 kJ/mol, barrier 289 ± 9 kJ/mol
→ C=C(O)C(=S)/C(F)=C/C: energy change 27 ± 3 kJ/mol, barrier 295 ± 3 kJ/mol


Start: CC(Br)C(=O)Br.N=C1C=CN1
→ Br.CC(Br)C(=O)N1C=CC1=N: energy change -50 ± 3 kJ/mol, barrier 44 ± 3 kJ/mol
→ C[C@H](Br)[C@@](O)(Br)[C@@H]1C=NC1=N: energy change -53 ± 3 kJ/mol, barrier 117 ± 3 kJ/mol
→ C/C(Br)=C(/Br)OC1CC(=N)N1: energy change -61 ± 3 kJ/mol, barrier 118 ± 3 kJ/mol
→ C[C@H](Br)[C@@](O)(Br)N1C=CC1=N: energy change -46 ± 3 kJ/mol, barrier 139 ± 3 kJ/mol
→ C[C@H](Br)[C@H](Br)O[C@@H]1C=NC1=N: energy change -21 ± 3 kJ/mol, barrier 209 ± 3 kJ/mol